Calculated reaction energies (electronic energies, gas phase; ±1.9 kJ/mol)

Start: C=CC(C)(CCC(=C)C)OC
- C=C1CCCC(C)(OC)CC1: reaction energy -75 kJ/mol